Loss of hydrogen chloride, calculated (gas phase, electronic energies; products apart; closed-shell steps only; from a machine-learned potential)

(barrier, reaction energy; kcal/mol)
- C[C@H]1NO[C@@H]1Cl → CC1=CON1.Cl: 51.2 ± 0.4, 22.1 ± 0.4
- CC#CC(C)(N)Cl → CC#CC(C)=N.Cl: 21.1 ± 0.5, 11.7 ± 0.5
- CCC(C)N(C)Cl → C=NC(C)CC.Cl: 51.7 ± 2.1, -10.5 ± 0.5
- COC/C(Cl)=N/N → COCC#[N+][NH-].Cl: 44.3 ± 0.5, 43.9 ± 0.5
- C=C=C(C)C(O)Cl → C=C=C(C)C=O.Cl: 29.4 ± 0.5, 6.3 ± 0.5
- S[C@H]1C[C@@H](Cl)[C@@H]1Cl → Cl.SC1CC=C1Cl: 68.3 ± 0.5, 22.7 ± 0.5